[R]C=CN(C)C with formic acid (addition): computed barriers against R (electronic energies, gas phase; relative to separate molecules; closed-shell steps only; lowest routes found; ±3 kJ/mol)

R = difluoromethyl: CN(C)/C=C/C(F)F.O=CO → CN(C)CC(OC=O)C(F)F

| R | barrier (kJ/mol) | reaction energy (kJ/mol) |
|---|---|---|
| difluoromethyl | 206 | -26 |
| cyanomethyl | 191 | -47 |
| cyano | 236 | 3 |
| trifluoromethoxy | 179 | -65 |
| H | 196 | -42 |